Isomers by computed energy, kcal/mol (gas phase, electronic energies; best shapes found; ±0.6 kcal/mol)

isomer,energy
O=C(O)C1CCCC=CO1,0.0
C=CCOC1CCOC1=O,13.6
C=CCOC(C=C)C(=O)O,22.6
C=CCOC(C=C)=C(O)O,39.6

isomer,energy
C[C@@H]1CN[C@H](C)[C@]1(C)F,0.0
C=N[C@H](C)[C@](C)(F)CC,13.5
C=C(F)C(C)NCCC,21.6

isomer,energy
CC(=O)[C@@H]1B[C@H](C)[C@H](C)CC1,0.0
C=C(O)[C@@H]1B[C@H](C)[C@H](C)CC1,13.2
C/C=C(/C)BC(CC)C(C)=O,14.5
C=C(BC(C)C(C)C)C(C)=O,18.1

isomer,energy
O=C1OCC[C@H]1OC/C=C/[C@H]1CO1,0.0
C=CC(OCC=C=CCO)C(=O)O,10.3
C=C[C@@H](OC/C=C/[C@H]1CO1)C(=O)O,10.3